[2,3] sigmatropic shift, calculated barrier and reaction energy (electronic energies, gas phase; from a machine-learned potential)

(barrier, reaction energy; kcal/mol)
CC(=O)O/C=C/C(O)[N+](=O)[O-] → CC(=O)OC(/C=C/O)ON=O: 32 ± 1, -2 ± 1
CC(=O)C/C=C/C(O)[N+](=O)[O-] → CC(=O)CC(/C=C/O)ON=O: 34 ± 1, 1 ± 1
O=[N+]([O-])C(O)/C=C/Cl → O=NOC(Cl)/C=C/O: 36 ± 1, 0 ± 1
CC(=O)O/C=C/C(O)[N+](=O)[O-] → CC(=O)OC(/C=C\O)ON=O: 36 ± 1, -6 ± 1
Nc1ccc(/C=C/C(O)[N+](=O)[O-])cc1 → Nc1ccc(C(/C=C\O)ON=O)cc1: 37 ± 1, 4 ± 1
C=CC(O)[N+](=O)[O-] → O=NOC/C=C/O: 37 ± 1, 2 ± 1
CC(=O)C/C=C/C(O)[N+](=O)[O-] → CC(=O)CC(/C=C\O)ON=O: 37 ± 1, -2 ± 1
C=CC(SC#N)[N+](=O)[O-] → N#CS/C=C/CON=O: 38 ± 1, -2 ± 1
O=[N+]([O-])C(O)/C=C/Cl → O=NOC(Cl)/C=C\O: 38 ± 1, 0 ± 1
C=CC(O)[N+](=O)[O-] → O=NOC/C=C\O: 41 ± 1, 1 ± 1
C=CC(SC#N)[N+](=O)[O-] → N#CS/C=C\CON=O: 42 ± 1, -2 ± 1
C[C@H]1C=C[C@@]2(C)N[C@@H]1C2=S → CC1=C[C@H]2S[C][C@@H](N1)[C@H]2C: 42 ± 2, 15 ± 1